Isomers by computed energy, kJ/mol (gas phase, electronic energies; best shapes found; machine-learned potential, ±2 kJ/mol)

| isomer | energy |
|---|---|
| CC1=C[SiH2]NCC1 | 0 |
| C=N[SiH2]C=C(C)C | 85 |
| C/C(=C/[SiH3])CC=N | 145 |
| CC1=C[SiH2][NH2+]C[CH-]1 | 177 |
| C=C(C)CCN=[SiH2] | 202 |

| isomer | energy |
|---|---|
| CCc1ccccc1N | 0 |
| CCC1C=CC=C=C1N | 299 |
| CCC/C=C\C=C=C=N | 305 |

| isomer | energy |
|---|---|
| [NH2+]=CCc1cccs1 | 0 |
| N=CCC1=[S+]CC=C1 | 77 |
| N=CCC1C=CC=[S+]1 | 87 |
| N/C=C\C1C=CC=[S+]1 | 102 |
| N=CCC1=[S+]C=CC1 | 105 |

| isomer | energy |
|---|---|
| F/C=C/N=C1CC1 | 0 |
| C=C[C]/N=C\CF | 35 |
| FCCN=C1C=C1 | 58 |
| FC/C=N\C1=CC1 | 72 |
| FC[C@H]1N=C2C[C@H]21 | 212 |

| isomer | energy |
|---|---|
| C[C@@H]1[C@@](C)(O)CC[Si@]1(C)Cl | 0 |
| C/C(Cl)=C(\C)CC[SiH](C)O | 72 |
| C[Si@H]1CC[C@](C)(O)[C@@]1(C)Cl | 146 |
| CC[Si@H](C)[C@](C)(Cl)C(C)=O | 159 |

| isomer | energy |
|---|---|
| CS(=O)(=O)CC(N)=[N+]=O | 0 |
| C[S+](O)CC(=N)[N+](=O)[O-] | 55 |
| CS(=O)CC(=[NH2+])[N+](=O)[O-] | 76 |
| C[S+]1CC(N)([N+](=O)[O-])O1 | 90 |
| CS(=O)CC(=N)[N+](=O)O | 148 |
| CS(=O)/C=C(\N)[N+](=O)O | 151 |

| isomer | energy |
|---|---|
| CB1N=C([C@H](C)C#N)OC[C@H]1O | 0 |
| COC(=O)[BH-](C)[N+]#CC(C)C#N | 67 |
| CB/N=C(\[C@H](C)C#N)[C@@]1(O)CO1 | 118 |
| C[BH-]([N+]#CC(C)C#N)C1(O)CO1 | 200 |

| isomer | energy |
|---|---|
| C=C=C(N)/C(C)=N/C | 0 |
| C#C/C(N)=C(/C)NC | 27 |
| C#CC(N)/C(C)=N/C | 41 |

| isomer | energy |
|---|---|
| CC1C[Si](C)(C)[NH2+]1 | 0 |
| C=C[NH2+][Si](C)(C)C | 38 |
| C[Si](C)(C)CC=[NH2+] | 42 |
| CC(=[NH2+])[Si](C)(C)C | 42 |
| C[Si](C)(C)/C=C\[NH3+] | 115 |
| C[SiH](C)CCC=[NH2+] | 124 |

| isomer | energy |
|---|---|
| NOCC1CC(Cl)=CS1 | 0 |
| NO/C=C/C/C(Cl)=C\S | 73 |
| NO/C=C/CC(Cl)C=S | 74 |